Computed activation energies (gas phase, electronic energies; from a machine-learned potential)

COC(C)(C)C(Cl)C=C(C)C
1. C=C(C)/C=C/C(C)(C)OC.Cl; barrier 175 ± 3 kJ/mol
2. C=C(C)OC.CC(C)/C=C\Cl; barrier 284 ± 3 kJ/mol
3. CC(C)=CC(Cl)=C(C)C.CO; barrier 285 ± 3 kJ/mol
4. C.COC(C)(C)C1(Cl)C=C1C; barrier 472 ± 9 kJ/mol

COC1C(=O)OC(=O)/C1=C\[O-]
1. COC(=O)/C=C(/C=O)C(=O)[O-]; barrier 117 ± 2 kJ/mol

CCNCCC=N
1. C=CN.C=NCC; barrier 216 ± 2 kJ/mol
2. C=CC=N.CCN; barrier 246 ± 2 kJ/mol
3. CCNC/C=C/N; barrier 285 ± 2 kJ/mol
4. C=NCC.CC=N; barrier 316 ± 9 kJ/mol
5. C.C=NCCC=N; barrier 358 ± 9 kJ/mol
6. C#N.CCNCC; barrier 425 ± 2 kJ/mol